Calculated barriers (electronic energies, gas phase; closed-shell steps only; from a machine-learned potential)

CC(=N)[C:1]1([Cl:2])[CH2:3][N:4]1C>>CC(=N)/[C:1]([CH2:3][Cl:2])=[N:4]/C
broken C1-Cl2, C3-N4; formed Cl2-C3
barrier 2.41 ± 0.09 eV

CC(=N)C1(Cl)[CH2:1][N:2]1[CH3:3]>>CC(=N)C(Cl)([CH3:1])[N:2]=[CH2:3]
broken C1-N2, C3-H4; formed C1-H4
barrier 2.74 ± 0.09 eV

CC(=[NH:1])[C:2]1(Cl)N(C)[CH2:3]1>>C/C([NH2:1])=[C:2](\Cl)N(C)[CH:3]
broken C2-C3, C3-H4; formed N1-H4
barrier 2.76 ± 0.03 eV

CN1C[C:3]1(Cl)[C:1](C)=[NH:2]>>CN1C[CH:3]1Cl.C[C:1]#[N:2]
broken C1-C3, N2-H4; formed C3-H4
barrier 4.33 ± 0.03 eV

CN1CC1(Cl)[C:2]([CH3:1])=[NH:3]>>CN1CC1(Cl)[C:2]#[N:3].[CH4:1]
broken C1-C2, N3-H4; formed C1-H4
barrier 4.57 ± 0.03 eV

FCC1=CCC[C:2]1(C#[CH:1])[O:3][CH3:4]>>FCC1=CCC[C:2]1=C=[CH2:1].[O:3]=[CH2:4]
broken C2-O3, C4-H5; formed C1-H5
barrier 1.94 ± 0.03 eV

C#C[C:1]1([O:2][CH3:3])CC[CH:4]=C1CF>>C#C[C:1]1=C(CF)[CH2:4]CC1.[O:2]=[CH2:3]
broken C1-O2, C3-H5; formed C4-H5
barrier 1.99 ± 0.03 eV

COC1([C:2]#[CH:1])C[CH2:3]C=[C:4]1CF>>CO[C@]12C[CH:3]=C[C@@:4]1(CF)[C:2]2=[CH2:1]
broken C3-H5; formed C1-H5, C2-C4
barrier 2.14 ± 0.03 eV

C#C[C:1]1([O:2]C)C[CH2:3]C=C1CF>>C#C[C:1]1=C(CF)C=[CH:3]C1.C[OH:2]
broken C1-O2, C3-H4; formed O2-H4
barrier 2.56 ± 0.03 eV